Lowest calculated barriers found (gas phase, no zero-point energy; products apart; closed-shell steps only)

# C#CCC1CCCC1=O

| product | reaction energy (kcal/mol) | barrier (kcal/mol) |
|---|---|---|
| C=C=COC1=CCCC1 | 24.3 ± 0.4 | 54.2 ± 0.4 |
| C=C=C.O=C1C=CCC1 | 19.7 ± 0.4 | 54.2 ± 0.4 |
| C=C1CC2CCC=C2O1 | -9.1 ± 0.4 | 65.7 ± 2.0 |
| C1=CO[C@H]2CCC[C@@H]2C=1 | 33.6 ± 0.4 | 76.7 ± 0.4 |
| C1=C2C[C@H]3CCC[C@@]23O1 | 40.5 ± 0.4 | 80.5 ± 0.4 |
| C#CCC1=C(O)CCC1 | 9.3 ± 0.4 | 80.8 ± 0.4 |
| O[C@]12C=C=C[C@H]1CCC2 | 46.5 ± 2.0 | 84.6 ± 2.0 |
| C1=COC2=C(C1)CCC2 | -17.1 ± 0.4 | 87.0 ± 0.4 |

# CSC1CCCC1=O

| product | reaction energy (kcal/mol) | barrier (kcal/mol) |
|---|---|---|
| C=S.OC1=CCCC1 | 39.4 ± 0.6 | 48.9 ± 0.6 |
| CS.O=C1C=CCC1 | 19.4 ± 0.6 | 68.2 ± 2.1 |
| CSC1=C(O)CCC1 | 7.2 ± 0.6 | 76.6 ± 0.6 |
| CSC1CCC=C1O | 9.6 ± 0.6 | 77.2 ± 0.6 |
| CCCC(=C=O)SC | 21.2 ± 0.6 | 84.4 ± 0.6 |
| CSCCCC=C=O | 24.2 ± 0.6 | 89.1 ± 0.6 |
| C=CCC(C=O)SC | 24.2 ± 0.6 | 89.4 ± 0.6 |
| C=CC/C(O)=C\SC | 29.5 ± 0.6 | 90.0 ± 2.1 |
| CSC1CCC(=O)C1 | 1.1 ± 0.6 | 95.3 ± 0.6 |

# O=C1[C@H](CO)CC[C@H]1OC(F)(F)F

| product | reaction energy (kcal/mol) | barrier (kcal/mol) |
|---|---|---|
| C=O.OC1=CCCC1OC(F)(F)F | 27.9 ± 0.9 | 40.6 ± 0.9 |
| O=C[C@@H]1CC[C@@H](OC(F)(F)F)[C@H]1O | 1.5 ± 0.9 | 62.9 ± 0.9 |
| OCC1CCC(OC(F)(F)F)=C1O | 8.5 ± 0.9 | 79.6 ± 0.9 |
| O=C1OCC1CCCOC(F)(F)F | 3.9 ± 0.9 | 82.9 ± 0.9 |
| O=C=C(CCCCO)OC(F)(F)F | 32.2 ± 0.9 | 83.2 ± 0.9 |
| O=CC(C/C=C/CO)OC(F)(F)F | 25.2 ± 0.9 | 85.0 ± 0.9 |

# C#C[C@H]1CC[C@@H](C#C)C1=O

| product | reaction energy (kcal/mol) | barrier (kcal/mol) |
|---|---|---|
| C#CC1CCc2ccoc21 | -22.5 ± 0.4 | 67.2 ± 0.4 |

# CC(=O)C[C@H]1CC[C@H](C(F)F)C1=O

| product | reaction energy (kcal/mol) | barrier (kcal/mol) |
|---|---|---|
| CC1=C[C@H]2CC[C@H](C(F)F)[C@@]2(O)O1 | 5.4 ± 0.9 | 49.3 ± 1.0 |
| CC(=O)CC1CC/C(=C\F)C1=O.F | 17.3 ± 0.9 | 63.6 ± 0.9 |
| C=C(O)C[C@H]1CC[C@H](C(F)F)C1=O | 13.2 ± 0.9 | 71.2 ± 0.9 |
| C/C(O)=C/[C@H]1CC[C@H](C(F)F)C1=O | 7.6 ± 0.9 | 74.3 ± 0.9 |
| CC(=O)CC1=C(O)C(C(F)F)CC1 | 6.7 ± 0.9 | 76.3 ± 0.9 |
| C.O=C=C[C@H]1CC[C@H](C(F)F)C1=O | 27.7 ± 0.9 | 90.5 ± 0.9 |

# CC[C@H]1CC[C@H](OC(F)(F)F)C1=O

| product | reaction energy (kcal/mol) | barrier (kcal/mol) |
|---|---|---|
| CCC1CC=CC1=O.OC(F)(F)F | 6.8 ± 0.9 | 61.6 ± 0.9 |

# C=C(C)[C@H]1CC[C@H](Br)C1=O

| product | reaction energy (kcal/mol) | barrier (kcal/mol) |
|---|---|---|
| Br.C=C(C)C1CC=CC1=O | 14.2 ± 0.7 | 56.9 ± 0.7 |
| CC1=C2CC[C@H](Br)[C@H]2OC1 | 7.1 ± 0.7 | 69.1 ± 0.7 |
| C=C(C)C1=C(O)C(Br)CC1 | 2.3 ± 0.7 | 77.4 ± 0.7 |
| C=C(C)CCCC(Br)=C=O | 26.6 ± 0.7 | 82.3 ± 0.7 |

# CP(C)[C@H]1CC[C@@H](C=O)C1=O

| product | reaction energy (kcal/mol) | barrier (kcal/mol) |
|---|---|---|
| CP(C)C1CCC=C1O.[C-]#[O+] | 13.2 ± 0.8 | 47.3 ± 0.8 |
| CP(C)C1CC/C(=C/O)C1=O | -3.5 ± 0.8 | 61.6 ± 0.8 |
| CP(C)C1CCC(C=O)=C1O | -1.2 ± 0.8 | 67.5 ± 0.8 |
| CP(C)C(C=O)CCC=C=O | 23.5 ± 0.8 | 73.3 ± 0.8 |
| CP(C)C1=C(O)C(C=O)CC1 | 6.8 ± 0.8 | 74.8 ± 0.8 |
| CP(C)CCCC(=C=O)C=O | 15.8 ± 0.8 | 80.5 ± 0.8 |

# O=C1CCCC1Oc1ccccc1

| product | reaction energy (kcal/mol) | barrier (kcal/mol) |
|---|---|---|
| O=C1C=CC=CC1.O=C1C=CCC1 | 26.4 ± 0.5 | 53.1 ± 0.5 |
| CCCC(=C=O)Oc1ccccc1 | 28.3 ± 0.5 | 83.3 ± 0.5 |
| O=C=CCCCOc1ccccc1 | 20.1 ± 0.5 | 86.5 ± 0.5 |
| C=C(Oc1ccccc1)C(=O)CC | 11.8 ± 0.5 | 89.7 ± 2.1 |

# O=C1[C@H](OC(F)(F)F)CC[C@H]1O

| product | reaction energy (kcal/mol) | barrier (kcal/mol) |
|---|---|---|
| O[C@@]12O[C@@H]1CC[C@H]2OC(F)(F)F | 14.3 ± 0.8 | 58.0 ± 0.8 |
| O=C1C=CCC1O.OC(F)(F)F | 6.0 ± 0.8 | 61.8 ± 0.8 |
| O=CCCC([C]O)OC(F)(F)F | 59.7 ± 0.8 | 66.8 ± 0.8 |
| OC1=C(OC(F)(F)F)CCC1O | 6.6 ± 0.8 | 79.3 ± 0.8 |
| CCC(OC(F)(F)F)C(=O)C=O | 9.7 ± 0.8 | 93.0 ± 0.8 |

# Cc1ccc(C2CCCC2=O)cc1

| product | reaction energy (kcal/mol) | barrier (kcal/mol) |
|---|---|---|
| CC1=C[C@H]2O[C@@H]3CCCC3=C2C=C1 | 42.0 ± 0.5 | 78.8 ± 0.6 |

# N#CC[C@H]1CC[C@@H](C2CC2)C1=O

| product | reaction energy (kcal/mol) | barrier (kcal/mol) |
|---|---|---|
| C/C=C/[C@@H]1CC[C@H](CC#N)C1=O | -7.1 ± 0.8 | 71.6 ± 2.2 |
| CC/C=C1/CCC(CC#N)C1=O | -9.7 ± 0.8 | 78.7 ± 2.2 |